Easiest reactions found, calculated (gas phase, no zero-point energy; products apart; closed-shell steps only)

[BH3-]/[O+]=C/Cc1ccc(C(F)(F)F)cc1

| product | barrier (kJ/mol) | reaction energy (kJ/mol) | kind |
|---|---|---|---|
| BOCCc1ccc(C(F)(F)F)cc1 | 63 ± 4 | -173 ± 4 | [1,3] hydrogen shift |


COCOC(C)(O)CN

| product | barrier (kJ/mol) | reaction energy (kJ/mol) | kind |
|---|---|---|---|
| CC(=O)CN.COCO | 186 ± 3 | 31 ± 3 |  |
| C/C(O)=C/N.COCO | 232 ± 3 | 55 ± 3 |  |
| C.COCOC(=O)CN | 332 ± 3 | -14 ± 3 | loss of methane |
| COCO/C(C)=C\N.O | 341 ± 3 | 71 ± 3 | loss of water |


C#CC(C)N(C)C#N

| product | barrier (kJ/mol) | reaction energy (kJ/mol) | kind |
|---|---|---|---|
| CC=C=CN=C=NC | 169 ± 2 | 19 ± 2 | [3,3] sigmatropic shift |
| C=C=CC.C=NC#N | 221 ± 2 | 76 ± 2 |  |
| C#CC=C.CN=C=N | 223 ± 2 | 95 ± 2 |  |
| CN=C=NC1=CC1C | 330 ± 2 | 96 ± 2 |  |


C[C@@]12CN=C(Cl)C[C@@H]1O2

| product | barrier (kJ/mol) | reaction energy (kJ/mol) | kind |
|---|---|---|---|
| CC1=CN=C(Cl)CC1O | 248 ± 3 | -42 ± 3 |  |
| CC1CN=C(Cl)CC1=O | 254 ± 9 | -84 ± 3 |  |
| C=C1CN=C(Cl)CC1O | 255 ± 3 | -23 ± 3 |  |
| C=CC1(C)CN=C(Cl)O1 | 323 ± 3 | -13 ± 3 |  |


C=C(S)N(C)CCC

| product | barrier (kJ/mol) | reaction energy (kJ/mol) | kind |
|---|---|---|---|
| C=C([S-])[NH+](C)CCC | 114 ± 2 | 52 ± 2 | [1,3] hydrogen shift |
| CCCN(C)C(C)=S | 161 ± 2 | -80 ± 2 | [1,3] hydrogen shift |
| C/N=C(/C)S.C=CC | 220 ± 2 | 39 ± 2 | loss of propene |
| C/N=C(\C)S.C=CC | 236 ± 2 | 52 ± 2 | loss of propene |
| CCCC/C(S)=N/C | 337 ± 2 | -53 ± 2 | [1,3] shift of a group |


C[SiH2]/C=C(\N)C(=O)SN

| product | barrier (kJ/mol) | reaction energy (kJ/mol) | kind |
|---|---|---|---|
| C[SiH2]/C=C(\[NH-])C(=O)[SH+]N | 257 ± 3 | 236 ± 3 | [1,4] hydrogen shift |
| C[SiH2]/C=C1\NC1(O)SN | 262 ± 3 | 193 ± 3 |  |
| C.N=C(C=[SiH2])C(=O)SN | 263 ± 3 | 193 ± 3 | loss of methane |


CCC(=O)[C@@H]1[C@@H]2C(=O)[C@]12OC

| product | barrier (kJ/mol) | reaction energy (kJ/mol) | kind |
|---|---|---|---|
| CCC(=O)/C=C(\C=C=O)OC | 173 ± 2 | -145 ± 2 |  |
| CCC(=O)C1C2=C1C2=O.CO | 316 ± 2 | 233 ± 2 | loss of methanol |


CNC(CC=O)(SN)C(C)C

| product | barrier (kJ/mol) | reaction energy (kJ/mol) | kind |
|---|---|---|---|
| C/N=C(/CC=O)C(C)C.[NH3+][S-] | 116 ± 3 | 155 ± 3 |  |
| CN/C(=C\C=O)C(C)C.NS | 172 ± 3 | 40 ± 3 |  |
| C/N=C(\CC=O)C(C)C.NS | 308 ± 3 | 85 ± 3 |  |
| C/N=C(\CC=O)SN.CCC | 437 ± 3 | 61 ± 3 |  |